Lowest calculated barriers found (gas phase, electronic energies; reactants and products apart; closed-shell steps only)

N#CC(=C=N)C=C=S
  N#CC(C#N)=C[C]S   ΔE = 18 ± 1 kcal/mol   activation energy 28 ± 1 kcal/mol  ([1,6] hydrogen shift)
  N#CC1=C=[NH+]C([S-])=C1   ΔE = 2 ± 1 kcal/mol   activation energy 30 ± 2 kcal/mol  (ring closure (ring of 5))
  N#CC(C#N)=CC=S   ΔE = -25 ± 1 kcal/mol   activation energy 39 ± 2 kcal/mol  ([1,5] hydrogen shift)
  N=C1N=C=C1C=C=S   ΔE = 71 ± 1 kcal/mol   activation energy 73 ± 1 kcal/mol  (ring closure (ring of 4))

* * *

CCC(C=O)(CC)CO
  C=O.CCC(=CO)CC   ΔE = 27 ± 1 kcal/mol   activation energy 38 ± 1 kcal/mol  (loss of formaldehyde)
  CCC1(CC)COC1O   ΔE = 10 ± 1 kcal/mol   activation energy 52 ± 1 kcal/mol
  CC.CCC(=C=O)CO   ΔE = 22 ± 1 kcal/mol   activation energy 81 ± 1 kcal/mol  (loss of ethane)
  CCC(=C=O)CC.CO   ΔE = 26 ± 1 kcal/mol   activation energy 83 ± 1 kcal/mol  (loss of methanol)
  C=O.CCC(C=O)CC   ΔE = 20 ± 1 kcal/mol   activation energy 94 ± 1 kcal/mol  (loss of formaldehyde)

* * *

CCN/C=C(/Cl)CN
  C=C.N=CC(Cl)CN   ΔE = 19 ± 1 kcal/mol   activation energy 60 ± 1 kcal/mol  (loss of ethylene)
  CCNC=C=CN.Cl   ΔE = 30 ± 1 kcal/mol   activation energy 69 ± 1 kcal/mol  (loss of hydrogen chloride)
  C=C.N/C=C(/Cl)CN   ΔE = 20 ± 1 kcal/mol   activation energy 81 ± 1 kcal/mol  (loss of ethylene)

* * *

CC1(N)C=CC1.OC#C[SiH3]
  CC1=CC(C([SiH3])=C=O)C1.N   ΔE = -39 ± 1 kcal/mol   activation energy 11 ± 1 kcal/mol
  C[C@]1(N)C[C@H](C([SiH3])=C=O)C1   ΔE = -58 ± 1 kcal/mol   activation energy 14 ± 1 kcal/mol  (addition)
  C[C@]1(N)C[C@H](C(O)=C=[SiH2])C1   ΔE = -22 ± 1 kcal/mol   activation energy 31 ± 1 kcal/mol  (addition)

* * *

O=CC1=C(O)OCC1
  O=C1OCC/C1=C/O   ΔE = -9 ± 1 kcal/mol   activation energy 1 ± 1 kcal/mol  ([1,5] hydrogen shift)
  C/C=C(/C=O)C(=O)O   ΔE = -7 ± 1 kcal/mol   activation energy 58 ± 1 kcal/mol

* * *

N[C@@]1(C=O)C[C@@H](S)O1
  NC(O)(C=O)CC=S   ΔE = -8 ± 1 kcal/mol   activation energy 36 ± 1 kcal/mol
  C=C(N)C=O.O=CS   ΔE = -1 ± 1 kcal/mol   activation energy 38 ± 1 kcal/mol  (retro-[2+2] cycloaddition)